Substituent effects on [R]C(=O)C1CC1, calculated (gas phase, electronic energies; closed-shell steps only; lowest routes found)

R = 4-methylphenyl: Cc1ccc(C(=O)C2CC2)cc1 → C/C=C/C(=O)c1ccc(C)cc1

barrier, kJ/mol
COCC(=O)C1CC1 → C/C=C/C(=O)COC: 275 ± 8
CCC(=O)C1CC1 → C/C=C/C(=O)CC: 266 ± 8
O=C(c1ccncc1)C1CC1 → C/C=C/C(=O)c1ccncc1: 259 ± 9
C=C(C)C(=O)C1CC1 → C=C(C)C(=O)/C=C/C: 271 ± 8
CC(C)C(=O)C1CC1 → C/C=C/C(=O)C(C)C: 264 ± 8
O=C(c1ccco1)C1CC1 → C/C=C/C(=O)c1ccco1: 260 ± 9
Cc1ccc(C(=O)C2CC2)cc1 → C/C=C/C(=O)c1ccc(C)cc1: 262 ± 9
O=C(c1ccccc1)C1CC1 → C/C=C/C(=O)c1ccccc1: 262 ± 9
N#CC(=O)C1CC1 → C/C=C/C(=O)C#N: 251 ± 9
O=C(B(O)O)C1CC1 → C/C=C/C(=O)B(O)O: 289 ± 9
C[Si](C)(C)C(=O)C1CC1 → C/C=C/C(=O)[Si](C)(C)C: 258 ± 9